Lowest calculated barriers found (gas phase, electronic energies; relative to separate molecules; closed-shell steps only; machine-learned potential)

N#CC([SiH3])=C=NO

| product | reaction energy (kcal/mol) | barrier (kcal/mol) |
|---|---|---|
| N#CC1([SiH3])N=C1O | -19.8 ± 0.5 | 40.3 ± 2.1 |
| N#CC(=[SiH2])/C=N/O | -0.2 ± 0.5 | 45.3 ± 0.6 |
| N#C/C([SiH3])=C/N=O | 1.2 ± 2.1 | 64.7 ± 0.5 |

---

C=NC1=C(Br)C1.F[C@H]1C[C@@H]1[SiH3]

| product | reaction energy (kcal/mol) | barrier (kcal/mol) |
|---|---|---|
| C/N=C1/C[C@@]1(Br)[SiH2][C@H]1C[C@@H]1F | -49.9 ± 0.8 | 29.9 ± 0.8 |
| F[C@H]1C[C@@H]1[SiH2]C/N=C1/C[C@@H]1Br | -45.9 ± 0.8 | 31.6 ± 0.8 |
| F[C@H]1C[C@@H]1[SiH2]C/N=C1/C[C@H]1Br | -46.4 ± 0.8 | 32.2 ± 0.8 |

---

C=[B-](C#[O+])C(N)=O

| product | reaction energy (kcal/mol) | barrier (kcal/mol) |
|---|---|---|
| C=[B-](C#[O+])C(=N)O | 12.5 ± 0.5 | 45.9 ± 0.5 |
| C=BC(=O)C(N)=O | 26.6 ± 0.5 | 48.9 ± 0.5 |
| N[B-]1(C#[O+])CC1=O | 18.5 ± 0.6 | 56.8 ± 0.5 |

---

CC1NN1CF.CN1CC1=C=N

| product | reaction energy (kcal/mol) | barrier (kcal/mol) |
|---|---|---|
| C[C@H]1N(CF)N1[C@]1(C=N)CN1C | -40.5 ± 0.8 | 43.3 ± 2.2 |